Calculated reactions, lowest barriers found (gas phase, no zero-point energy; relative to separate molecules; products in contact; from a machine-learned potential, ±0.8 kcal/mol)

**Br.CC(=O)NC1=CC(=O)NC1=O**
→ CC(=O)NC1=CC(=O)NC1(O)Br: activation energy 16 kcal/mol, reaction energy 3 kcal/mol  (addition)
→ CC(=O)/[NH+]=C1\C=C(O)NC1=O.[Br-]: activation energy 25 kcal/mol, reaction energy 20 kcal/mol  (hydrogen transfer between molecules)
→ CC(=O)NC1(Br)CC(=O)NC1=O: activation energy 43 kcal/mol, reaction energy -13 kcal/mol  (addition)